Calculated barriers (gas phase, electronic energies; from a machine-learned potential, ±2 kJ/mol)

Start: COCOB(C)O

| product | barrier (kJ/mol) | kind |
|---|---|---|
| C=O.COB(C)O | 161 | loss of formaldehyde |
| C=O.CB=O.CO | 195 |  |
| CB=O.COC=O.[H][H] | 289 |  |
| C.OB1COCO1 | 307 | loss of methane |
| COB(C)OCO | 373 |  |